Easiest reactions found, calculated (electronic energies, gas phase; products apart; closed-shell steps only)

reactant: C[C@@H]1N2SC(=O)[C@]12Cl
product: CC(Cl)C1=NSC1=O
barrier: 1.69 ± 0.09 eV
reaction energy: -0.59 ± 0.02 eV

reactant: C[C@@H]1N2SC(=O)[C@]12Cl
product: C/C=N\C1(Cl)SC1=O
barrier: 2.25 ± 0.09 eV
reaction energy: -0.32 ± 0.02 eV

reactant: C[C@@H]1N2SC(=O)[C@]12Cl
product: CC1N=C1Cl.O=C=S
barrier: 2.61 ± 0.09 eV
reaction energy: -0.37 ± 0.03 eV

reactant: C[C@@H]1N2SC(=O)[C@]12Cl
product: CC1=NC1(Cl)C(=O)S
barrier: 2.86 ± 0.03 eV
reaction energy: -0.39 ± 0.03 eV

* * *

reactant: C=C=C(N)CSC(C)O
product: C=C=C(N)CS.CC=O
barrier: 2.28 ± 0.03 eV
reaction energy: 0.66 ± 0.03 eV

reactant: C=C=C(N)CSC(C)O
product: C=CC(=N)CSC(C)O
barrier: 2.45 ± 0.03 eV
reaction energy: -0.64 ± 0.03 eV

reactant: C=C=C(N)CSC(C)O
product: C=C=C(N)CS.C=CO
barrier: 2.86 ± 0.03 eV
reaction energy: 1.06 ± 0.03 eV

reactant: C=C=C(N)CSC(C)O
product: C=C=C(N)CSC=C.O
barrier: 3.42 ± 0.03 eV
reaction energy: 0.81 ± 0.03 eV

* * *

reactant: C[C@@H]1C[C@H](C)[C@](C)(N)C1
product: C=C1C[C@H](C)C[C@@H]1C.N
barrier: 3.20 ± 0.03 eV
reaction energy: 0.67 ± 0.03 eV

reactant: C[C@@H]1C[C@H](C)[C@](C)(N)C1
product: C=CCC(C)C(C)(C)N
barrier: 4.86 ± 0.03 eV
reaction energy: 0.77 ± 0.03 eV